Loss of hydrogen sulfide, calculated (gas phase, no zero-point energy; products apart; closed-shell steps only; ±0.6 kcal/mol)

(barrier, reaction energy; kcal/mol)
C[C@@H](O)CC1=C(F)[C@H](S)CP1>>CC(O)CC1=PCC=C1F.S  42.4  12.7
C[C@@]1(CCl)ON[C@@H]1S>>CC1(CCl)C=NO1.S  50.5  10.7
C/C=C(/[SiH3])C(S)C=N>>C=C/C([SiH3])=C\C=N.S  55.8  18.8
CC=C=C(N)S>>CC=C=C=N.S  55.9  24.3
CC=C=NC(F)S>>CC#C/N=C/F.S  55.9  22.1
O[C@@H](CS)[C@H](F)N1NN1>>C=C(O)C(F)N1NN1.S  80.4  19.4